Isomers, calculated energies in kcal/mol (electronic energies, gas phase; best shapes found)

C=CS/C(F)=C\C=C/Cl < C=CS/C(F)=C/C=C/Cl < C[C@H]1S[C@@]2(F)C(Cl)=C[C@@H]12 < FC1=C[C@H](CC=S)[C@H]1Cl < C=CS[C@]1(F)C=C[C@H]1Cl
0.0, 0.6 ± 0.6, 1.4 ± 0.6, 6.0 ± 0.6, 9.9 ± 0.6

C=C/C(=N\S)N(C)CC < C=C/C(N[S-])=[N+](/C)CC < C/C=C(\N=S)N(C)CC < C/C=C1\N=[SH]CN1CC
0.0, 4.6 ± 2.1, 20.6 ± 2.1, 25.2 ± 2.1

COc1nnc(Cl)nc1S < COc1n[nH]c(Cl)nc1=S < CO[C@]12N=N[C@H](Cl)N1C2=S
0.0, 1.1 ± 0.7, 50.6 ± 0.7

N#CCC(=O)CC(=O)CCl < N=C1CC(=O)C=C(CCl)O1 < N#C/C=C(/O)CC(=O)CCl < N#CCC(=O)/C=C(/O)CCl < N#CC/C(O)=C\C(=O)CCl < N#CCC(=O)C/C(O)=C\Cl < N=C=CC(=O)CC(=O)CCl
0.0, 1.8 ± 0.7, 3.6 ± 0.7, 4.1 ± 0.7, 6.0 ± 0.7, 10.4 ± 0.7, 19.2 ± 0.7

C=C(S)/C=C/C < CC1CC(=S)C1 < CC(C)C=C=S < CC1C=C(S)C1
0.0, 3.1 ± 0.4, 3.3 ± 0.4, 9.2 ± 0.4

NCC(=O)CN(N)C(=O)Cl < NCC1(OCl)CN(N)C1=O < NCC1(OCl)C[NH2+]N=C1[O-] < [NH-][N+]1=C(O)C(CN)(OCl)C1 < N=NCC([C]O)(CN)OCl
0.0, 57.0 ± 0.7, 62.7 ± 0.7, 93.1 ± 0.7, 121.0 ± 0.7

CC#C[C@]1(O)CC(=O)[C@@H](C)C1 < CC#CC(=O)CC(=O)C(C)C < CC1=C=C(O)CC(=O)C(C)C1 < CC#CC(=O)/C=C(/O)C(C)C
0.0, 6.2 ± 0.5, 7.5 ± 0.5, 11.8 ± 0.5

C[Si](C)(C)C(=O)/C=C(\O)C(N)=O < C[Si](C)(C)C(=O)CC(=O)C(N)=O < C[Si](C)(C)C1(O)CC(=O)C(=O)N1 < C[Si](C)(C)C1(O)CC(=O)C(=N)O1 < C[Si](C)(C)C(=O)CC(=O)C(=N)O < C[Si](C)(C)C(=O)CC1(O)OC1=N
0.0, 2.9 ± 0.8, 3.3 ± 0.8, 15.4 ± 0.8, 18.1 ± 0.8, 46.4 ± 0.8

CC(=O)[C@H]([C@H](C)Br)C(C)(C)C < C[C@H](Br)[C@@H](CC=O)C(C)(C)C < C[C@H](Br)[C@@H]([C@H]1CO1)C(C)(C)C < [CH2-]/[O+]=C\[C@H]([C@H](C)Br)C(C)(C)C
0.0, 3.7 ± 0.8, 25.8 ± 0.8, 71.4 ± 0.8

O=C(/C=C\O)c1ccc(Cl)cc1 < O=CCC(=O)c1ccc(Cl)cc1 < O=C/C=C(/O)c1ccc(Cl)cc1 < O=C1C=COC2CC(Cl)=CC=C12 < O=C1C[C@H]2O[C@H]3C=C1[C@@H]2C=C3Cl
0.0, 5.2 ± 0.8, 11.3 ± 0.8, 26.5 ± 0.8, 56.4 ± 0.9